Computed activation energies (gas phase, electronic energies; relative to separate molecules; closed-shell steps only; from a machine-learned potential)

reaction, barrier (kcal/mol)
C=CC(=C)OC.C=CC1CO1 -> COC1=CC[C@@H]([C@H]2CO2)CC1 | 25.1 ± 0.4
C=CC(=C)OC.C=CC1CO1 -> COC1=CC[C@@H]([C@@H]2CO2)CC1 | 25.9 ± 0.5
C=CC(=C)OC.C=CC1CO1 -> C=C[C@@H]1O[C@H]1C/C(=C\C)OC | 59.2 ± 0.4
C=CC(=C)OC.CP(C)C1CO1 -> CO/C(C)=C/CC1(P(C)C)CO1 | 50.9 ± 2.2
C=CC(=C)OC.CP(C)C1CO1 -> C/C=C(\C[C@@H]1O[C@H]1P(C)C)OC | 59.8 ± 0.8
C=CC(=C)OC.CP(C)C1CO1 -> C/C=C(\C[C@@H]1O[C@@H]1P(C)C)OC | 64.1 ± 0.8
C=CC(=C)OC.CC(C)C1CO1 -> C=C(CCC1(C(C)C)CO1)OC | 87.4 ± 0.6